Calculated barriers (gas phase, electronic energies; closed-shell steps only; ±0.9 kcal/mol)

CP(c1ccc(C(=O)O)cc1)([CH3:1])=[O:2] → CP(c1ccc(C(=O)O)cc1)(=[CH2:1])[OH:2] ([1,3] hydrogen shift): broken C1-H3; formed O2-H3; barrier 58.0 kcal/mol